Calculated reactions, lowest barriers found (electronic energies, gas phase; reactants and products apart; closed-shell steps only; machine-learned potential)

Reactions of C=C[C@@H](C)[C@@](C)(CO)SC

| product | barrier (kcal/mol) | reaction energy (kcal/mol) |
|---|---|---|
| C/C=C/C.C=C(CO)SC | 63.0 ± 0.7 | +22.1 ± 0.7 |
| C/C=C/C.CS/C(C)=C/O | 63.1 ± 0.7 | +17.9 ± 0.7 |
| CS[C@]1(C)COCC[C@H]1C | 71.1 ± 0.7 | -13.0 ± 0.7 |
| C=C/C(C)=C(/C)CO.CS | 73.2 ± 2.1 | +20.8 ± 0.7 |
| C=CC(C)C(=C)CO.CS | 74.3 ± 2.1 | +25.2 ± 0.7 |
| C=C[C@@H](C)[C@@H](C)CO.C=S | 75.2 ± 2.1 | +28.8 ± 0.7 |


Reactions of CC/C=C(/N)S.SP1C=CCC1

| product | barrier (kcal/mol) | reaction energy (kcal/mol) |
|---|---|---|
| CC[C@@H](C(N)=S)[C@H]1CCCP1S | 21.8 ± 0.8 | -38.0 ± 0.8 |
| CC/C=C(/N)SC1CCP(S)C1 | 44.4 ± 0.8 | -21.7 ± 0.8 |
| CC/C=C(/N)SC1CCCP1S | 45.9 ± 2.2 | -20.5 ± 0.8 |
| N/C(S)=C/CCC1CCCP1S | 92.3 ± 0.9 | -21.6 ± 0.8 |


Reactions of CC(C)(N)C(N)(S)S

| product | barrier (kcal/mol) | reaction energy (kcal/mol) |
|---|---|---|
| CC(C)(N)C([NH3+])([S-])S | 34.2 ± 0.6 | +13.2 ± 0.6 |
| CC(C)(N)C(N)=S.S | 36.3 ± 0.6 | -2.1 ± 0.6 |
| CC(C)N.NC(=S)S | 66.9 ± 0.6 | +4.9 ± 0.6 |


Reactions of CC#CC(Cl)(C#N)CC

| product | barrier (kcal/mol) | reaction energy (kcal/mol) |
|---|---|---|
| CCC(=C=C(C)Cl)C#N | 49.9 ± 0.6 | -6.1 ± 0.6 |
| CC#C/C(C#N)=C/C.Cl | 53.4 ± 0.7 | +6.4 ± 0.6 |
| C=C=C=C(C#N)CC.Cl | 56.3 ± 0.6 | +19.1 ± 0.6 |
| C=C.CC=C=C(Cl)C#N | 59.1 ± 0.7 | +27.2 ± 0.7 |
| C=C=C1C(=N)C1(Cl)CC | 68.1 ± 0.7 | +40.1 ± 0.7 |
| CC1=CC(Cl)(C#N)CC1 | 80.1 ± 0.6 | -34.1 ± 0.6 |